Addition: 10 computed examples (gas phase, no zero-point energy; relative to separate molecules; closed-shell steps only; from a machine-learned potential, ±4 kJ/mol)

reaction energy, barrier in kJ/mol
- C=C1C=CBO1.NC1=CC1(O)Br → C=C1C=CB([C@H]2[C@H](N)[C@@]2(O)Br)O1: -194, 69
- N/C=C1/CCS1.O=C(Br)/C=C\S → N[C@@H]([C@H]1CCS1)[C@H](C=S)C(=O)Br: -67, 73
- CC1(N2OC(=O)O2)NO1.O/C=C\C(O)Cl → C[C@]1(N2OC(O)([C@@H](C=O)[C@@H](O)Cl)O2)NO1: -13, 139
- C#CC(=C)C#N.C[SiH]1CCC1 → C=C=C(C#N)C[Si]1(C)CCC1: -153, 151
- C=CC(=S)C=S.CC(O)(F)CS → C=CC(=S)CSSCC(C)(O)F: -129, 152
- C/C=C(\Br)C=O.CN(N)C(=O)O → C[C@H](NN(C)C(=O)O)[C@H](Br)C=O: -69, 157
- C/C(S)=C(\C)Cl.N=CC12CB1C2 → C=C(Cl)[C@](C)(S)[C@H](N)C12CB1C2: -32, 171
- C=CC#CNN.CC(=C=O)CO → C=CC#CN(N)C(=O)C(C)CO: -167, 177
- N#CC1SCS1.N=C1CCNS1 → N=C1CCN(C(=N)C2SCS2)S1: -40, 206
- C/C=C(\Cl)CO.CC1(P)CC1 → CCC(Cl)(CO)PC1(C)CC1: -102, 325